Ring opening, calculated barrier (gas phase, no zero-point energy)

barrier in kJ/mol
CC1=CNOC(Cl)=C1 | C/C(C=N)=C/C(=O)Cl | 34 ± 3
C/C=N/N(COC)C1=COC1 | C=C(C=O)N(COC)/N=C/C | 125 ± 3
C=C1SC(C)=C1C#CCl | C=C=C(C#CCl)C(C)=S | 140 ± 3
C=C1CC1=C=C1C=CC1 | C=CC=C=C=C1CC1=C | 141 ± 2
C=C1C(C)=NC1S | C=C=C(C)/N=C\S | 206 ± 2